Isomers by computed energy, kJ/mol (gas phase, electronic energies; best shapes found; ±3 kJ/mol)

isomer,energy
CC(=O)/C=C/OCB(O)O,0
O=C/C=C\COCB(O)O,63
OB(O)CO/C=C/C1CO1,133

isomer,energy
C=N[C@@H](C)[Si@@H](C)C1CC1,0
C[Si@@H](C1CC1)[C@]1(C)CN1,30
C/C(CN)=[Si](/C)C1CC1,79